Lowest calculated barriers found (gas phase, electronic energies; relative to separate molecules; from a machine-learned potential, ±4 kJ/mol)

product, barrier, reaction energy (kJ/mol)

From Fn1sccc1=S.N[C@H]1O[C@H](O)O1
O[C@H]1O[C@H](NC(=S)/C=C\SNF)O1	187	-37
O[C@H]1O[C@H](N[C@@H]2C=C(S)N(F)S2)O1	220	-27  (addition)